Computed barriers and reaction energies (electronic energies, gas phase; reactants and products apart; closed-shell steps only; from a machine-learned potential)

C[P:3](/[CH:1]=[CH:2]/C#N)[CH3:4] → C[P:3]1[C@@H:1]([CH3:4])[C@@H:2]1C#N (rearrangement): broken P3–C4; formed C1–C4, C2–P3; barrier 66.7 ± 2.1 kcal/mol, energy change 0.2 ± 0.5 kcal/mol

C[P:2](/[CH:1]=C/C#N)[CH3:3] → C[P:2]=[CH2:3].N#CC=[CH2:1] (fragmentation): broken C1–P2, C3–H4; formed C1–H4; barrier 76.0 ± 2.1 kcal/mol, energy change 32.4 ± 0.5 kcal/mol

CP(/C=[CH:1]/C#N)[CH3:2] → CP(=C[CH2:1]C#N)=[CH2:2] ([1,4] hydrogen shift): broken C2–H3; formed C1–H3; barrier 79.7 ± 2.1 kcal/mol, energy change 36.4 ± 0.5 kcal/mol

CP(/[CH:1]=C/C#[N:2])[CH3:3] → CP1[CH:1](C=C=[NH:2])[CH2:3]1 (rearrangement): broken C3–H4; formed C1–C3, N2–H4; barrier 90.7 ± 0.5 kcal/mol, energy change 28.4 ± 0.5 kcal/mol

CP(C)/C=[CH:1]/C#[N:2] → CP(C)C=[C:1]=C=[NH:2] (rearrangement): broken C1–H3; formed N2–H3; barrier 110.5 ± 0.5 kcal/mol, energy change 37.5 ± 0.5 kcal/mol

* * *

C(/C=[CH:1]\C1CO1)#[N:2].CN(C)[CH3:3] → CN(C)[CH2:3][C@@H:1](C=C=[NH:2])[C@@H]1CO1 (addition): broken C3–H4; formed C1–C3, N2–H4; barrier 74.5 ± 2.2 kcal/mol, energy change 2.8 ± 0.8 kcal/mol

C(=C/[C:1]#[N:2])/C1CO1.C[N:3](C)[CH3:4] → C[N:3](C)[C:1](/C=C\C1CO1)=[N:2]\[CH3:4] (two become one): broken N3–C4; formed C1–N3, N2–C4; barrier 75.9 ± 0.8 kcal/mol, energy change -4.2 ± 0.8 kcal/mol

* * *

FC(F)(F)OC([c:2]1cc[cH:1]cc1)[SiH3:3] → FC(F)(F)OC1[C:2]2(C=C[CH2:1]C=C2)[SiH2:3]1 (rearrangement): broken Si3–H4; formed C1–H4, C2–Si3; barrier 64.5 ± 0.9 kcal/mol, energy change 44.3 ± 0.9 kcal/mol

* * *

CC1(C)C[C@H:3](C=[O:4])[C@H:2]1N=[CH2:1] → CC1(C)C/[CH:3]=C/[O:4][CH2:1]/N=[CH:2]/1 ([3,3] sigmatropic shift): broken C2–C3; formed C1–O4; barrier 37.8 ± 0.7 kcal/mol, energy change 27.2 ± 0.7 kcal/mol

C[C:3]1([CH3:4])C[C@H](C=O)[C@H:2]1N=[CH2:1] → C[C:3](CC(C=O)/[CH:2]=N/[CH3:1])=[CH2:4] (rearrangement): broken C2–C3, C4–H5; formed C1–H5; barrier 47.8 ± 0.7 kcal/mol, energy change -1.9 ± 0.7 kcal/mol

CC1(C)C[C@H:3]([CH:4]=O)[C@H:2]1N=[CH2:1] → CC(C)(C[CH:3]=[C:4]=O)/[CH:2]=N/[CH3:1] (rearrangement): broken C2–C3, C4–H5; formed C1–H5; barrier 58.5 ± 0.8 kcal/mol, energy change -4.7 ± 0.7 kcal/mol

C=N[C@H]1C(C)(C)C[C@@H:1]1C=[O:2] → C=NC1C(C)(C)C/[C:1]1=C/[OH:2] ([1,3] hydrogen shift): broken C1–H3; formed O2–H3; barrier 72.0 ± 0.7 kcal/mol, energy change 9.1 ± 0.7 kcal/mol

C=N[C@H:1]1C(C)(C)C[C@@H:2]1[CH:3]=O → C=N[C:1]1=[CH:2]CC1(C)C.O=[CH2:3] (loss of formaldehyde): broken C1–H4, C2–C3; formed C3–H4; barrier 72.0 ± 0.7 kcal/mol, energy change 35.1 ± 0.7 kcal/mol

* * *

C[C@@H]1C[C@@:2]2(CON1)[BH2-:1][OH+:3]2 → C[C@@H]1C[C@@H:2]([BH:1][OH:3])CON1 (rearrangement): broken B1–H4, C2–O3; formed C2–H4; barrier 25.2 ± 0.6 kcal/mol, energy change -46.9 ± 0.6 kcal/mol

[BH2-]1[OH+][C@]12C[O:1][NH:2][C@H:3]([CH3:4])C2 → [BH2-]1[OH+][C@]12C[O:1][C@H:3]([NH:2][CH3:4])C2 (rearrangement): broken O1–N2, C3–C4; formed O1–C3, N2–C4; barrier 89.3 ± 0.6 kcal/mol, energy change -23.7 ± 0.6 kcal/mol

* * *

C1=C[CH:3]=[C:2]([Br:1])N=1 → [C-]1=C[CH:3]([Br:1])[C:2]#[N+]1 ([1,2] shift of a group): broken Br1–C2; formed Br1–C3; barrier 42.4 ± 2.0 kcal/mol, energy change 26.7 ± 2.0 kcal/mol

Br[C:1]1=C[CH:3]=[C:2]=N1 → Br[C:1]1([N+]#[C-:2])C=[CH:3]1 ([1,3] shift of a group): broken C2–C3; formed C1–C3; barrier 43.2 ± 2.1 kcal/mol, energy change -10.6 ± 2.1 kcal/mol

BrC1=C[CH:2]=[C:1]=N1 → BrC1=N[CH:1]=[C:2]=C1 ([1,5] hydrogen shift): broken C2–H3; formed C1–H3; barrier 64.0 ± 2.0 kcal/mol, energy change 1.9 ± 2.1 kcal/mol

* * *

COCC[C:1](C)([CH3:2])[Cl:3] → COCC[C:1](C)=[CH2:2].[ClH:3] (loss of hydrogen chloride): broken C1–Cl3, C2–H4; formed Cl3–H4; barrier 50.7 ± 0.6 kcal/mol, energy change 21.5 ± 0.6 kcal/mol

COC[CH2:1][C:2](C)(C)[Cl:3] → COC[CH:1]=[C:2](C)C.[ClH:3] (loss of hydrogen chloride): broken C1–H4, C2–Cl3; formed Cl3–H4; barrier 52.5 ± 0.6 kcal/mol, energy change 21.0 ± 0.6 kcal/mol

CO[CH2:1][CH2:2][C:3](C)(C)[Cl:4] → CO[CH2:1][C:3](C)(C)[CH2:2][Cl:4] (rearrangement): broken C1–C2, C3–Cl4; formed C1–C3, C2–Cl4; barrier 70.7 ± 0.6 kcal/mol, energy change 1.6 ± 0.6 kcal/mol

CC(C)(Cl)[CH2:3][CH2:2][O:1]C → CC(C)(Cl)[CH:3]=[CH2:2].C[OH:1] (loss of methanol): broken O1–C2, C3–H4; formed O1–H4; barrier 72.2 ± 0.6 kcal/mol, energy change 17.6 ± 0.6 kcal/mol

CC(C)(Cl)C[CH2:3][O:2][CH3:1] → CC(C)(Cl)C[CH3:3].[CH2:1]=[O:2] (loss of formaldehyde): broken C1–H4, O2–C3; formed C3–H4; barrier 88.3 ± 2.1 kcal/mol, energy change 8.4 ± 0.6 kcal/mol

* * *

N#C/[CH:1]=C/[CH2:2]O.[CH:3]#[N:4] → N#C[CH:1](/C=[CH:2]\O)[CH:3]=[NH:4] (addition): broken C2–H5; formed C1–C3, H5–N4; barrier 37.9 ± 0.6 kcal/mol, energy change -9.6 ± 0.6 kcal/mol

OC/[CH:1]=C/C#[N:2].[CH:3]#[N:4] → OC[CH:1]1C=C=[N:2][CH:3]=[N:4]1 ([4+2] cycloaddition): formed C1–N4, N2–C3; barrier 45.6 ± 0.6 kcal/mol, energy change 30.6 ± 0.6 kcal/mol

OC/C=[CH:1]/C#[N:2].[CH:3]#[N:4] → OCC=[C:1]=C=[N:2][CH:3]=[NH:4] (addition): broken C1–H5; formed N2–C3, H5–N4; barrier 54.0 ± 0.6 kcal/mol, energy change 30.1 ± 0.6 kcal/mol

N#[CH:3].OC/[CH:1]=C/C#[N:2] → N#[C:3][CH:1](C=C=[NH:2])CO (addition): broken C3–H4; formed C1–C3, N2–H4; barrier 61.1 ± 0.6 kcal/mol, energy change -2.0 ± 0.6 kcal/mol